Loss of methane, calculated barrier and reaction energy (gas phase, no zero-point energy; products apart; closed-shell steps only; machine-learned potential)

(barrier, reaction energy; kcal/mol)
- C=C/C=N/[C@H](O)[C@](C)(O)CC → C.C=C/C=N/C(O)C(=O)CC: 85 ± 1, 8 ± 1
- CCC(C)(O)/C(C)=C(\C)CS → C.CCC(=O)/C(C)=C(\C)CS: 85 ± 1, 3 ± 1
- C[C@H]1C[C@H](Br)C=C1OC=S → C.S=COC1=CCC(Br)=C1: 85 ± 1, 22 ± 1
- CC[C@H](Br)[C@](C)(N)F → C.CCC(Br)C(=N)F: 93 ± 2, 18 ± 1
- C/C=C(/CCC)C(C)[SiH3] → C.C=C/C(=C\[SiH3])CCC: 82 ± 1, 16 ± 1